Computed reactions, easiest found (electronic energies, gas phase; reactants and products apart; closed-shell steps only; machine-learned potential)

CC[C@@]1(C)N(CF)[Si@@H]1C
→ C=N[C@](C)(CC)[Si@@H](C)F: energy change -47 ± 1 kcal/mol   activation energy 21 ± 1 kcal/mol
→ CC/C(C)=[N+](\CF)[SiH-]C: energy change +21 ± 1 kcal/mol   activation energy 47 ± 2 kcal/mol  (ring opening)
→ C=C(CC)[SiH](C)NCF: energy change -25 ± 1 kcal/mol   activation energy 51 ± 1 kcal/mol
→ C/C=C(\C)[SiH](C)NCF: energy change -27 ± 1 kcal/mol   activation energy 51 ± 1 kcal/mol

C/C(F)=C1\CCCCC1(C)O
→ CC1=C(C(C)(O)F)CCCC1: energy change -10 ± 1 kcal/mol   activation energy 67 ± 1 kcal/mol  ([1,3] shift of a group)
→ C=C=C1CCCCC1(C)O.F: energy change +22 ± 1 kcal/mol   activation energy 69 ± 1 kcal/mol  (loss of hydrogen fluoride)
→ C=C(O)/C(CCCC)=C(/C)F: energy change +15 ± 1 kcal/mol   activation energy 79 ± 2 kcal/mol
→ CC(=O)CCCC/C=C(\C)F: energy change +5 ± 1 kcal/mol   activation energy 81 ± 1 kcal/mol
→ C.C/C(F)=C1\CCCCC1=O: energy change +7 ± 1 kcal/mol   activation energy 89 ± 1 kcal/mol  (loss of methane)

O=C(F)OC12CC1=C2O
→ O=C(F)OC1(O)C2=C1C2: energy change +26 ± 1 kcal/mol   activation energy 41 ± 1 kcal/mol  ([3,3] sigmatropic shift)
→ O=C1[C@@]23C[C@@]12O[C@]3(O)F: energy change +13 ± 1 kcal/mol   activation energy 47 ± 1 kcal/mol
→ O=C(O)F.O[C]C1=C=C1: energy change +53 ± 1 kcal/mol   activation energy 54 ± 1 kcal/mol
→ O=C(F)O[C@@]12C[C@@H]1C2=O: energy change -25 ± 1 kcal/mol   activation energy 59 ± 1 kcal/mol  ([1,3] hydrogen shift)

CO[C@@H]1C[C@@H](C)N=C1C
→ C=O.CC1=CCC(C)N1: energy change +17 ± 1 kcal/mol   activation energy 57 ± 1 kcal/mol  (loss of formaldehyde)
→ CC1=NC(C)C=C1.CO: energy change +12 ± 1 kcal/mol   activation energy 67 ± 1 kcal/mol  (loss of methanol)
→ CC1=CCC(C)=N1.CO: energy change +11 ± 1 kcal/mol   activation energy 73 ± 1 kcal/mol  (loss of methanol)
→ C=C1N[C@H](C)C[C@H]1OC: energy change +7 ± 1 kcal/mol   activation energy 73 ± 1 kcal/mol  ([1,3] hydrogen shift)
→ C.COC1=C(C)N=CC1: energy change +21 ± 1 kcal/mol   activation energy 79 ± 1 kcal/mol  (loss of methane)

CCC1(SC)C=CN=NC1
→ CCC1=CC=NN(SC)C1: energy change -1 ± 1 kcal/mol   activation energy 38 ± 1 kcal/mol  ([1,5] shift of a group)
→ CCC1(SC)C=NN=CC1: energy change -5 ± 1 kcal/mol   activation energy 42 ± 1 kcal/mol  ([1,5] hydrogen shift)
→ C=N/N=C\C=C(\CC)SC: energy change +6 ± 1 kcal/mol   activation energy 45 ± 1 kcal/mol  (ring opening)
→ CCN1CC(SC)=CC=N1: energy change -6 ± 1 kcal/mol   activation energy 55 ± 1 kcal/mol  ([1,5] shift of a group)
→ C=[S+]C1(CC)CC=N[N-]C1: energy change +48 ± 2 kcal/mol   activation energy 58 ± 2 kcal/mol  ([1,4] hydrogen shift)
→ CSC12CC=NN(CC1)C2: energy change -8 ± 1 kcal/mol   activation energy 62 ± 2 kcal/mol
→ C=C.CSC1=CCN=NC1: energy change +27 ± 1 kcal/mol   activation energy 62 ± 1 kcal/mol  (loss of ethylene)

F[SiH]1CC1.OCS
→ CC[SiH](F)OCS: energy change -72 ± 1 kcal/mol   activation energy 16 ± 1 kcal/mol
→ CC[SiH](F)SCO: energy change -61 ± 1 kcal/mol   activation energy 23 ± 1 kcal/mol

CCO[C@@](C=O)(CC)[C@H](C)S
→ CC=S.CCO/C(=C\O)CC: energy change +28 ± 1 kcal/mol   activation energy 43 ± 1 kcal/mol
→ C=CC(C=O)(CC)OCC.S: energy change +23 ± 1 kcal/mol   activation energy 77 ± 1 kcal/mol  (loss of hydrogen sulfide)
→ CCC[C@H](S)[C@](O)(C=O)CC: energy change -9 ± 1 kcal/mol   activation energy 111 ± 2 kcal/mol

CC1=NCCO1.S=C1NNO1
→ CC1(N2NC(=S)O2)NCCO1: energy change -13 ± 1 kcal/mol   activation energy 26 ± 1 kcal/mol  (addition)